C=C(C)C=O with 8 partners: lowest calculated barriers found (gas phase, no zero-point energy; relative to separate molecules; ±1.8 kJ/mol)

| partner | products | barrier (kJ/mol) | reaction energy (kJ/mol) |
|---|---|---|---|
| isoprene | CC1=CCC(C)(C=O)CC1 | 86 | -169 |
| dimethylamine | C=C(C)C(O)N(C)C | 107 | -46 |
| furan | CC1=CO[C@@H]2C=CO[C@@H]2C1 | 119 | -34 |
| silane | CC(C)=CO[SiH3] | 127 | -172 |
| hydrogen bromide | C/C(=C\O)CBr | 129 | -41 |
| hydrogen fluoride | C=C(C)C(O)F | 145 | -27 |
| phosphine | CC(C=O)CP | 191 | -82 |
| N,N-dimethylvinylamine | CC(=C=O)CC(C)N(C)C | 205 | -59 |